[R]C(C)=C=O with formic acid (addition): computed barriers for 5 substituents R (electronic energies, gas phase; relative to separate molecules; lowest routes found; ±0.4 kcal/mol)

R = cyclopropyl: CC(=C=O)C1CC1.O=CO → C=C(C(=O)C(O)O)C1CC1

barrier relative to R = H, reaction energy (kcal/mol)
- vinyl  -4.1  -1.8
- cyclopropyl  -3.6  -5.3
- acetoxy  -5.5  -13.2
- 2-hydroxyethyl  -3.9  -7.2
- H  0.0  -3.9
(R = H: 51.9 kcal/mol)